Calculated reactions and barriers (electronic energies, gas phase; reactants and products apart; ±0.6 kcal/mol)

CC/C(=C(\F)C#[N:2])[NH2:1] → CCC(C(F)=C=[NH:2])=[NH:1] ([1,5] hydrogen shift): broken N1-H3; formed N2-H3; reaction energy 27 kcal/mol   barrier 55 kcal/mol

CC/C([NH2:1])=[C:2](\F)C#N → CCC(=[NH:1])[CH:2](F)C#N ([1,3] hydrogen shift): broken N1-H3; formed C2-H3; reaction energy 4 kcal/mol   barrier 62 kcal/mol

C[CH2:1]/C(=C(\F)C#N)[NH2:2] → C/[CH:1]=C(/[C-](F)C#N)[NH3+:2] ([1,3] hydrogen shift): broken C1-H3; formed N2-H3; reaction energy 55 kcal/mol   barrier 79 kcal/mol

C[CH2:1]/C(N)=C(\F)C#[N:2] → C/[CH:1]=C(\N)C(F)=C=[NH:2] ([1,5] hydrogen shift): broken C1-H3; formed N2-H3; reaction energy 32 kcal/mol   barrier 90 kcal/mol

C[CH2:1]/C(N)=C(\F)C#[N:2] → C/[CH:1]=C(/N)C(F)=C=[NH:2] ([1,5] hydrogen shift): broken C1-H3; formed N2-H3; reaction energy 33 kcal/mol   barrier 92 kcal/mol

---

NOC([CH2:3][N:2]=C=[CH2:1])=[CH2:4] → NOC(=[CH2:3])[CH2:4][CH2:1]C#[N:2] ([3,3] sigmatropic shift): broken N2-C3; formed C1-C4; reaction energy -31 kcal/mol   barrier 25 kcal/mol

C=[C:1]=N[CH2:2][C:3](ON)=[CH2:4] → C=[CH:1]N=[CH2:2].NO[C:3]#[CH:4] (fragmentation): broken C2-C3, C4-H5; formed C1-H5; reaction energy 47 kcal/mol   barrier 80 kcal/mol

---

[O-]/C(=C/C#[CH:1])[NH2:2] → [O-]C(C=C=[CH2:1])=[NH:2] ([1,5] hydrogen shift): broken N2-H3; formed C1-H3; reaction energy 2 kcal/mol   barrier 39 kcal/mol

---

C/C(O)=C\[PH2:2].NBC[N:1]=O → C/C(O)=C\[PH:2][NH+:1]([O-])CBN (addition): broken P2-H3; formed N1-P2, N1-H3; reaction energy -11 kcal/mol   barrier 17 kcal/mol

NBC[N:1]=[O:2].O/C([CH3:3])=[CH:4]/P → NBC[NH:1][O:2][CH:4](P)C(O)=[CH2:3] (addition): broken C3-H5; formed N1-H5, O2-C4; reaction energy -7 kcal/mol   barrier 32 kcal/mol

C/[C:2](O)=[CH:3]\P.O=NCB[NH2:1] → C[C:2](O)([NH:1]BCN=O)[CH2:3]P (addition): broken N1-H4; formed N1-C2, H4-C3; reaction energy -13 kcal/mol   barrier 62 kcal/mol